Lowest calculated barriers found (electronic energies, gas phase; reactants and products apart; closed-shell steps only; from a machine-learned potential)

CC/C(=C/N)CCN
* CC[C@H]1CCN[C@H]1N, barrier 298 ± 3 kJ/mol; reaction energy -20 ± 2 kJ/mol

* * *

C=NC#CNN.CC=C1CSC1
* CC1C(NN)=C=NCC12CSC2, barrier 89 ± 4 kJ/mol; reaction energy -129 ± 4 kJ/mol
* C=NC(=C=NN)C(C)C1CSC1, barrier 108 ± 4 kJ/mol; reaction energy -176 ± 4 kJ/mol

* * *

CCC(C=N)C(C)(C)OC
* C=C(C)C(C=N)CC.CO, barrier 281 ± 3 kJ/mol; reaction energy 68 ± 3 kJ/mol
* C=O.CCC(C=N)C(C)C, barrier 364 ± 9 kJ/mol; reaction energy 48 ± 3 kJ/mol
* C#N.CCCC(C)(C)OC, barrier 424 ± 3 kJ/mol; reaction energy 33 ± 3 kJ/mol
* C.CC/C(C=N)=C(\C)OC, barrier 473 ± 3 kJ/mol; reaction energy 58 ± 3 kJ/mol